[R]C(C)=C=O: computed barriers for 15 substituents R (electronic energies, gas phase; closed-shell steps only; lowest routes found; machine-learned potential)

R = methoxymethyl: COCC(C)=C=O → COCC1=C(O)C1

R,barrier / kcal/mol,reaction energy / kcal/mol
cyano,100.2 ± 0.5,+39.9 ± 0.4
dihydroxyboryl,98.9 ± 0.5,+43.7 ± 0.5
ethyl,96.1 ± 0.4,+39.5 ± 0.2
chloro,98.4 ± 0.5,+38.8 ± 0.3
methoxymethyl,99.2 ± 0.4,+42.2 ± 0.3
silyl,97.4 ± 0.4,+41.6 ± 0.3
ethynyl,97.8 ± 0.3,+39.0 ± 0.2
tert-butyl,95.2 ± 0.4,+38.9 ± 0.3
trifluoromethyl,102.1 ± 0.6,+42.6 ± 0.6
amino,95.9 ± 0.4,+36.4 ± 0.3
difluoromethyl,100.6 ± 0.6,+42.7 ± 0.5
chloromethyl,98.5 ± 0.5,+41.2 ± 0.4
H,99.6 ± 0.3,+42.7 ± 0.2
isopropyl,95.9 ± 0.4,+39.4 ± 0.3
vinyl,96.9 ± 0.3,+40.0 ± 0.2